Computed activation energies (electronic energies, gas phase; relative to separate molecules; from a machine-learned potential, ±5 kJ/mol)

O=C1C=C(c2ccc(F)cc2)C(=O)O1.O=[O+][O-]
1. O=C1OC(=O)[C@@]2(c3ccc(F)cc3)OOO[C@@H]12; Ea = 23 kJ/mol  ([3+2] cycloaddition)
2. O=C1C=C(C2=CC=C(F)[C@@H]3OOO[C@H]23)C(=O)O1; Ea = 56 kJ/mol  ([3+2] cycloaddition)
3. O=C1C=C(C2=C[C@@H]3OOO[C@]3(F)C=C2)C(=O)O1; Ea = 68 kJ/mol  ([3+2] cycloaddition)